Lowest calculated barriers found (gas phase, no zero-point energy)

reaction, reaction energy, barrier (kcal/mol)
COC[C@H]1N[C@@H]1C(C)C>>COC/C=[NH+]/[CH-]C(C)C,23.1 ± 0.6,49.8 ± 0.7
COC[C@H]1N[C@@H]1C(C)C>>COCC(=N)CC(C)C,-16.6 ± 0.6,66.5 ± 2.1